Calculated reaction energies (electronic energies, gas phase; relative to separate molecules; machine-learned potential, ±0.8 kcal/mol)

Reactions of C=C1CCO1.CC1=NOSC1

| product | reaction energy (kcal/mol) |
|---|---|
| CC1(CC2=CCO2)CSON1 | -6.6 |
| C=C1CSON1C1(C)CCO1 | -7.9 |
| CC1=CSON1CC1CCO1 | -0.6 |